Computed reactions and their energies (gas phase, no zero-point energy; reactants and products apart; closed-shell steps only)

C1C[O+]=[Si-]C1.C=C=O
* O=C/C=[Si]1\CCCO1, ΔE -26.8 ± 0.6 kcal/mol

BC#C[C@@H](C)[C@H](S)NSC
* BC#C[C@@H](C)[C@H]([S-])[NH2+]SC, ΔE 28.2 ± 0.7 kcal/mol
* BC#CC(C)/C=N/SC.S, ΔE 14.7 ± 0.7 kcal/mol
* BC#CC(C)/C=N\SC.S, ΔE 14.7 ± 0.7 kcal/mol
* BC#CC(C)C=S.CSN, ΔE 20.8 ± 0.7 kcal/mol

C/N=C(C)\C=C/F
* C=N/C(C)=C\CF, ΔE 0.9 ± 0.5 kcal/mol
* C=N[C@@]1(C)C[C@H]1F, ΔE 14.1 ± 0.5 kcal/mol
* C=C(/C=C\F)NC, ΔE 1.1 ± 0.5 kcal/mol

C#C/C(=C/CC)OCF
* C=C=C=CCC.O=CF, ΔE 4.5 ± 0.6 kcal/mol
* C#C[C-](CCC)/[O+]=C/F, ΔE 48.5 ± 2.1 kcal/mol
* C=C=C(OCF)C1CC1, ΔE 9.5 ± 0.6 kcal/mol

N[C@@H]1CS[C@@H](CBr)N1
* BrCC1N=CCS1.N, ΔE 9.4 ± 0.6 kcal/mol
* Br.C=C1NC(N)CS1, ΔE 15.1 ± 0.6 kcal/mol
* N/C=C/SC(N)CBr, ΔE 11.4 ± 0.6 kcal/mol
* N=CCSC(N)CBr, ΔE 12.8 ± 0.6 kcal/mol
* N[C@@H]1CS[C@H](Br)CN1, ΔE -1.0 ± 0.6 kcal/mol

C=C(C(C)C)C1NCO1
* C=C(C=O)C(C)C.C=N, ΔE -3.4 ± 0.6 kcal/mol
* C=C(C=N)C(C)C.C=O, ΔE -0.9 ± 0.6 kcal/mol